Calculated reactions and barriers (gas phase, electronic energies; relative to separate molecules; products apart, ions in contact; closed-shell steps only; from a machine-learned potential)

reactant: NC(N)C(C(=S)[CH2:1]N)=[O:2]
product: NC(N)/C(=C(\[S-])[CH:1]=[NH2+])[OH:2]
bonds: broken C1–H3; formed O2–H3
barrier: 39.0 ± 0.6 kcal/mol
reaction energy: -1.9 ± 0.6 kcal/mol

reactant: NC(N)[C:2](C(=S)C[NH2:1])=[O:3]
product: NC(N)[C:2]1([OH:3])C(=S)C[NH:1]1
bonds: broken N1–H4; formed N1–C2, O3–H4
barrier: 46.9 ± 0.7 kcal/mol
reaction energy: 8.9 ± 0.7 kcal/mol

reactant: NC(N)C([C:3](=S)[CH2:2][NH2:1])=[O:4]
product: NC(N)C(=[C:3]=S)[OH:4].[NH:1]=[CH2:2]
bonds: broken N1–H5, C2–C3; formed O4–H5
barrier: 52.5 ± 0.7 kcal/mol
reaction energy: 40.1 ± 0.6 kcal/mol

reactant: NCC(=S)C(=O)[CH:1]([NH2:2])[NH2:3]
product: NCC(=S)C(=O)[CH:1]=[NH:3].[NH3:2]
bonds: broken C1–N2, N3–H4; formed N2–H4
barrier: 56.6 ± 0.6 kcal/mol
reaction energy: 14.8 ± 0.6 kcal/mol

reactant: NCC(=S)C(=[O:1])[CH:2](N)N
product: NCC(=S)C([OH:1])=[C:2](N)N
bonds: broken C2–H3; formed O1–H3
barrier: 70.6 ± 0.7 kcal/mol
reaction energy: -17.7 ± 0.6 kcal/mol

* * *

reactant: C[C@@]1([C@@:1](N)([F:2])[PH2:3])C=C1O
product: CC1([C:1](N)=[PH:3])C=C1O.[FH:2]
bonds: broken C1–F2, P3–H4; formed F2–H4
barrier: 37.1 ± 0.7 kcal/mol
reaction energy: 6.3 ± 0.6 kcal/mol

reactant: C[C@@]1([C@@](N)(F)[PH2:1])[CH:2]=[C:3]1O
product: C[C@@]12[C@@](N)(F)[PH:1][C@@H:2]1[C@H:3]2O
bonds: broken P1–H4; formed P1–C2, C3–H4
barrier: 47.0 ± 0.6 kcal/mol
reaction energy: -27.2 ± 0.6 kcal/mol

reactant: C[C@@:1]1([C@@](N)(F)P)C=[C:2]1[OH:3]
product: C[C@H:1](C=[C:2]=[O:3])[C@@](N)(F)P
bonds: broken C1–C2, O3–H4; formed C1–H4
barrier: 62.6 ± 0.6 kcal/mol
reaction energy: -37.8 ± 0.6 kcal/mol

* * *

reactant: C/C=C/SC[SH:3].F[C:1](F)=[S:2]
product: C/C=C/SC[S:3][C:1](F)(F)[SH:2]
bonds: broken S3–H4; formed C1–S3, S2–H4
barrier: 24.2 ± 0.7 kcal/mol
reaction energy: -14.2 ± 0.7 kcal/mol

reactant: F[C:1](F)=[S:2].SCS/[CH:4]=C/[CH3:3]
product: F[C:1](F)([SH:2])[CH:4](C=[CH2:3])SCS
bonds: broken C3–H5; formed C1–C4, S2–H5
barrier: 29.9 ± 0.7 kcal/mol
reaction energy: -16.0 ± 0.7 kcal/mol

reactant: F[C:1](F)=[S:2].SCS/[CH:4]=C/[CH3:3]
product: F[CH:1](F)[S:2][CH:4](C=[CH2:3])SCS
bonds: broken C3–H5; formed C1–H5, S2–C4
barrier: 31.2 ± 0.7 kcal/mol
reaction energy: -12.6 ± 0.7 kcal/mol

reactant: C/C=C/SC[SH:3].F[C:1](=S)[F:2]
product: C/C=C/SC[S:3][C:1](F)=S.[FH:2]
bonds: broken C1–F2, S3–H4; formed C1–S3, F2–H4
barrier: 39.5 ± 0.7 kcal/mol
reaction energy: -10.9 ± 0.7 kcal/mol

* * *

reactant: C[C:2](C)([SH+:1]C1C=CCC1)[CH3:3]
product: C[CH:2](C)[CH2:3][SH+:1]C1C=CCC1
bonds: broken S1–C2, C3–H4; formed S1–C3, C2–H4
barrier: 45.1 ± 0.7 kcal/mol
reaction energy: 4.0 ± 0.7 kcal/mol

reactant: C[C:3](C)([SH+:1]C1C=CCC1)[CH3:2]
product: C[C:3](C)=[S+:1]C1C=CCC1.[CH4:2]
bonds: broken S1–H4, C2–C3; formed H4–C2
barrier: 57.8 ± 0.7 kcal/mol
reaction energy: 10.6 ± 0.7 kcal/mol

reactant: C[C:2](C)([SH+][CH:1]1C=CCC1)[CH3:3]
product: C[C:2]1(C)[SH+][C:1]12C=CCC2.[CH4:3]
bonds: broken C1–H4, C2–C3; formed C1–C2, H4–C3
barrier: 100.4 ± 2.1 kcal/mol
reaction energy: 9.3 ± 0.7 kcal/mol

* * *

reactant: C1CSN=C([CH:1]2C[O:2]2)O1
product: C1C[S+]=N/C(=[CH:1]/C[O-:2])O1
bonds: broken C1–O2
barrier: 51.4 ± 2.1 kcal/mol
reaction energy: 49.8 ± 2.1 kcal/mol

reactant: C1CS[N:1]=[C:2]([CH:3]2[CH2:4][O:5]2)O1
product: C1CS[N:1]([CH2:4][CH:3]=[O:5])[C:2]O1
bonds: broken C2–C3, C4–O5; formed N1–C4
barrier: 61.4 ± 0.7 kcal/mol
reaction energy: 21.0 ± 0.6 kcal/mol

reactant: C1CSN=C([CH:1]2[CH2:2][O:3]2)O1
product: C1CSN=C([C:1]([CH3:2])=[O:3])O1
bonds: broken C1–H4, C2–O3; formed C2–H4
barrier: 65.5 ± 2.1 kcal/mol
reaction energy: -27.4 ± 0.6 kcal/mol

reactant: C1CS[N:1]=C([CH:2]2CO2)O1
product: C1CS[NH:1]/C(=[C:2]2\CO2)O1
bonds: broken C2–H3; formed N1–H3
barrier: 72.7 ± 0.6 kcal/mol
reaction energy: 32.5 ± 0.7 kcal/mol

reactant: C1OC1C1=[N:3]S[CH2:2][CH2:1][O:4]1
product: C1OC1C([NH:3]S[CH:2]=[CH2:1])=[O:4]
bonds: broken C1–O4, C2–H5; formed N3–H5
barrier: 77.9 ± 0.6 kcal/mol
reaction energy: -1.0 ± 0.6 kcal/mol

reactant: C1OC1[C:2]1=NSC[CH2:1][O:3]1
product: C1OC1/[CH:2]=N/SC[CH:1]=[O:3]
bonds: broken C1–H4, C2–O3; formed C2–H4
barrier: 86.5 ± 0.7 kcal/mol
reaction energy: 12.4 ± 0.6 kcal/mol

* * *

reactant: CC1=N[C@@H:3]([OH:4])[C@:2](C)(C(Cl)=[CH2:1])C1
product: C/C(C/[C:2](C)=C(\Cl)[CH3:1])=N/[CH:3]=[O:4]
bonds: broken C2–C3, O4–H5; formed C1–H5
barrier: 47.0 ± 0.8 kcal/mol
reaction energy: 3.4 ± 0.8 kcal/mol

reactant: C=C(Cl)[C@]1(C)CC(C)=[N:1][C@H:2]1[OH:3]
product: C=C(Cl)C(C)(CC(C)=[NH:1])[CH:2]=[O:3]
bonds: broken N1–C2, O3–H4; formed N1–H4
barrier: 48.4 ± 0.8 kcal/mol
reaction energy: 12.0 ± 0.8 kcal/mol

reactant: C=C(Cl)[C@]1(C)[CH2:1]C(C)=N[C@H:2]1[OH:3]
product: C=C(Cl)C1(C)[CH:1]=C(C)N=[CH:2]1.[OH2:3]
bonds: broken C1–H4, C2–O3; formed O3–H4
barrier: 66.3 ± 0.8 kcal/mol
reaction energy: 17.4 ± 0.8 kcal/mol

reactant: CC1=N[C@@H](O)[C@](C)([C:2](=[CH2:1])[Cl:3])C1
product: CC1=N[C@@H](O)[C@](C)([C:2]#[CH:1])C1.[ClH:3]
bonds: broken C1–H4, C2–Cl3; formed Cl3–H4
barrier: 66.6 ± 0.8 kcal/mol
reaction energy: 31.5 ± 0.8 kcal/mol

reactant: C=C(Cl)[C@:1]1(C)CC(C)=N[C@H:2]1[OH:3]
product: C=C(Cl)[CH:1](C)C/C(C)=N\[CH:2]=[O:3]
bonds: broken C1–C2, O3–H4; formed C1–H4
barrier: 83.7 ± 0.8 kcal/mol
reaction energy: 5.8 ± 0.8 kcal/mol

* * *

reactant: CCC(C(=O)[NH2:1])N(C)[SiH3:2]
product: CCC1C(=O)[NH:1][SiH2:2]N1C.[H:3][H:4]
bonds: broken N1–H3, Si2–H4; formed N1–Si2, H3–H4
barrier: 47.3 ± 0.6 kcal/mol
reaction energy: -5.9 ± 0.6 kcal/mol

reactant: CCC(C([NH2:1])=[O:2])N(C)[SiH3]
product: CCC(C(=[NH:1])[OH:2])N(C)[SiH3]
bonds: broken N1–H3; formed O2–H3
barrier: 48.4 ± 0.6 kcal/mol
reaction energy: 14.9 ± 0.6 kcal/mol

reactant: CCC(N(C)[SiH3:3])[C:1](=O)[NH2:2]
product: CCC(N(C)[SiH2:3][NH2:2])[CH:1]=O
bonds: broken C1–N2, Si3–H4; formed C1–H4, N2–Si3
barrier: 49.3 ± 0.7 kcal/mol
reaction energy: -6.6 ± 0.6 kcal/mol

reactant: CC[CH:1](C(N)=[O:2])N(C)[SiH3]
product: CC/[C:1](=C(/N)[OH:2])N(C)[SiH3]
bonds: broken C1–H3; formed O2–H3
barrier: 69.7 ± 0.6 kcal/mol
reaction energy: 22.3 ± 0.6 kcal/mol

reactant: CN([SiH3])[CH:3](C(N)=[O:4])[CH2:2][CH3:1]
product: CN([SiH3])/[CH:3]=C(\N)[OH:4].[CH2:1]=[CH2:2]
bonds: broken C1–H5, C2–C3; formed O4–H5
barrier: 70.1 ± 0.6 kcal/mol
reaction energy: 49.0 ± 0.6 kcal/mol

reactant: CC[CH:1](C(N)=[O:2])[N:3]([SiH3])[CH3:4]
product: CC/[CH:1]=C(\N)[OH:2].[SiH3][N:3]=[CH2:4]
bonds: broken C1–N3, C4–H5; formed O2–H5
barrier: 74.3 ± 0.6 kcal/mol
reaction energy: 43.1 ± 0.6 kcal/mol

* * *

reactant: CC([S:1][CH:2]1NN1)[N:3](C)C
product: CC([S-:1])[N+:3](C)(C)[CH:2]1NN1
bonds: broken S1–C2; formed C2–N3
barrier: 58.0 ± 0.6 kcal/mol
reaction energy: 19.8 ± 0.7 kcal/mol

reactant: CC(N(C)C)[S:1][CH:2]1N[NH:3]1
product: CC(N(C)C)[SH:1].N1[CH:2]=[N:3]1
bonds: broken S1–C2, N3–H4; formed S1–H4
barrier: 66.3 ± 0.6 kcal/mol
reaction energy: 35.8 ± 0.6 kcal/mol

* * *

reactant: C1N/C(=N/[CH2:2][NH2:1])[CH2:3]1
product: C1NC(N=[CH2:2])=[CH:3]1.[NH3:1]
bonds: broken N1–C2, C3–H4; formed N1–H4
barrier: 49.8 ± 0.6 kcal/mol
reaction energy: 29.3 ± 0.5 kcal/mol

reactant: NC/N=[C:1]1\[CH2:2][CH2:3][NH:4]1
product: NCN=[C:1]=[NH:4].[CH2:2]=[CH2:3]
bonds: broken C1–C2, C3–N4
barrier: 57.5 ± 0.6 kcal/mol
reaction energy: 14.6 ± 0.5 kcal/mol

reactant: C1C/C(=[N:3]\[CH2:2][NH2:1])N1
product: C1CC(=[NH:3])N1.[NH:1]=[CH2:2]
bonds: broken N1–H4, C2–N3; formed N3–H4
barrier: 60.4 ± 0.5 kcal/mol
reaction energy: 18.2 ± 0.5 kcal/mol

reactant: NC/[N:1]=C1\CC[NH:2]1
product: NC[NH:1]C1=[N:2]CC1
bonds: broken N2–H3; formed N1–H3
barrier: 60.6 ± 0.5 kcal/mol
reaction energy: -1.8 ± 0.5 kcal/mol

reactant: NC/[N:1]=C1/NC[CH2:2]1
product: NC[NH:1]C1=[CH:2]CN1
bonds: broken C2–H3; formed N1–H3
barrier: 91.1 ± 0.5 kcal/mol
reaction energy: 14.4 ± 0.5 kcal/mol

* * *

reactant: COC(C)[CH2:1][CH2:2][O:3]/C(O)=[CH:4]/[SiH3]
product: COC(C)[CH:1]=[CH2:2].OC(=[O:3])[CH2:4][SiH3]
bonds: broken C1–H5, C2–O3; formed C4–H5
barrier: 43.1 ± 0.8 kcal/mol
reaction energy: -6.0 ± 0.8 kcal/mol

reactant: COC(C)CCO/C([OH:1])=[CH:2]/[SiH3]
product: COC(C)CCOC(=[O:1])[CH2:2][SiH3]
bonds: broken O1–H3; formed C2–H3
barrier: 46.0 ± 0.8 kcal/mol
reaction energy: -20.9 ± 0.8 kcal/mol

reactant: COC(C)CC[O:1]/[C:2](=C/[SiH3])[OH:3]
product: COC(C)CC[OH:1].[SiH3]C=[C:2]=[O:3]
bonds: broken O1–C2, O3–H4; formed O1–H4
barrier: 47.0 ± 0.8 kcal/mol
reaction energy: 11.1 ± 0.8 kcal/mol

reactant: COC(C)CC[O:1]/[C:2](O)=[CH:3]/[SiH3]
product: COC(C)CC[OH:1].O[C:2]#[C:3][SiH3]
bonds: broken O1–C2, C3–H4; formed O1–H4
barrier: 83.3 ± 0.8 kcal/mol
reaction energy: 41.5 ± 0.8 kcal/mol

reactant: CO[CH:1](C)[CH2:2][CH2:3]O/C(O)=C/[SiH3]
product: CO[C:1](C)=[CH2:2].O/C(=C\[SiH3])O[CH3:3]
bonds: broken C1–H4, C2–C3; formed C3–H4
barrier: 94.9 ± 2.1 kcal/mol
reaction energy: 19.6 ± 0.8 kcal/mol

* * *

reactant: C[BH2-:2][N+]#[C:1]Cl
product: C[BH:2]/N=[CH:1]\Cl
bonds: broken B2–H3; formed C1–H3
barrier: 18.2 ± 0.4 kcal/mol
reaction energy: -40.6 ± 0.3 kcal/mol

reactant: C[BH2-:3][N+:2]#[C:1]Cl
product: C[BH:3][C:1](Cl)=[NH:2]
bonds: broken N2–B3, B3–H4; formed C1–B3, N2–H4
barrier: 31.3 ± 0.4 kcal/mol
reaction energy: -20.1 ± 0.3 kcal/mol

reactant: Cl[C:1]#[N+][BH2-:3][CH3:2]
product: Cl/[C:1](=N\[BH2:3])[CH3:2]
bonds: broken C2–B3; formed C1–C2
barrier: 54.4 ± 0.3 kcal/mol
reaction energy: -34.7 ± 0.4 kcal/mol

* * *

reactant: C[CH2:1][CH2:2][O:3]C(F)(F)Cl
product: C[CH:1]=[CH2:2].FC(F)(Cl)[OH:3]
bonds: broken C1–H4, C2–O3; formed O3–H4
barrier: 62.4 ± 0.6 kcal/mol
reaction energy: 16.9 ± 0.6 kcal/mol

reactant: CC[CH2:1][O:2][C:3](F)(F)[Cl:4]
product: CC[CH2:1][Cl:4].F[C:3](F)=[O:2]
bonds: broken C1–O2, C3–Cl4; formed C1–Cl4
barrier: 67.7 ± 0.6 kcal/mol
reaction energy: -1.9 ± 0.6 kcal/mol

reactant: CC[CH2:1][O:2][C:3](F)(Cl)[F:4]
product: CC[CH2:1][F:4].F[C:3](Cl)=[O:2]
bonds: broken C1–O2, C3–F4; formed C1–F4
barrier: 69.1 ± 0.6 kcal/mol
reaction energy: 7.0 ± 0.6 kcal/mol

reactant: F[C:2](F)(OCC[CH3:1])[Cl:3]
product: F[C:2]1(F)OCC[CH2:1]1.[ClH:3]
bonds: broken C1–H4, C2–Cl3; formed C1–C2, Cl3–H4
barrier: 78.6 ± 0.6 kcal/mol
reaction energy: -4.3 ± 0.6 kcal/mol

reactant: FC(F)(Cl)O[CH2:3][CH2:2][CH3:1]
product: FC(F)(Cl)O[CH3:3].[CH2:1]=[CH2:2]
bonds: broken C1–H4, C2–C3; formed C3–H4
barrier: 94.7 ± 2.1 kcal/mol
reaction energy: 28.7 ± 0.6 kcal/mol

reactant: F[C:2](Cl)(OCC[CH3:1])[F:3]
product: F[C:2]1(Cl)OCC[CH2:1]1.[FH:3]
bonds: broken C1–H4, C2–F3; formed C1–C2, F3–H4
barrier: 102.5 ± 0.6 kcal/mol
reaction energy: 1.1 ± 0.6 kcal/mol